Calculated start, saddle point and product (electronic energies, gas phase; machine-learned potential, ±0.6 kcal/mol)

CCSC(CC)CPO → CCSC(C)CC.O=P

24
reactant, positions in Å
C -1.62 -0.51 -2.28
C -2.16 -0.52 -0.86
S -1.04 -1.27 0.35
C 0.33 -0.05 0.34
C 1.53 -0.62 -0.42
C 2.61 0.42 -0.71
C 0.69 0.38 1.77
P -0.62 1.19 2.80
O -1.61 -0.05 3.20
H -0.72 0.11 -2.36
H -1.36 -1.51 -2.61
H -2.36 -0.10 -2.96
H -2.41 0.48 -0.52
H -3.07 -1.12 -0.80
H -0.06 0.82 -0.19
H 1.95 -1.45 0.15
H 1.17 -1.04 -1.36
H 3.05 0.82 0.21
H 2.20 1.26 -1.27
H 3.41 -0.01 -1.30
H 1.51 1.11 1.71
H 1.07 -0.46 2.34
H -1.31 1.75 1.69
H -1.78 -0.61 2.43

24
transition state, 74.4 kcal/mol above the reactant
C -2.03 -0.69 -2.02
C -2.26 -0.86 -0.53
S -0.86 -1.63 0.32
C 0.36 -0.26 0.25
C 1.62 -0.72 -0.47
C 2.63 0.40 -0.70
C 0.62 0.26 1.66
P -0.51 1.79 2.56
O -1.83 0.97 2.54
H -1.18 -0.05 -2.22
H -1.84 -1.66 -2.49
H -2.91 -0.24 -2.50
H -2.49 0.08 -0.03
H -3.09 -1.53 -0.34
H -0.11 0.54 -0.33
H 2.08 -1.53 0.09
H 1.32 -1.14 -1.43
H 3.05 0.78 0.24
H 2.17 1.24 -1.22
H 3.46 0.05 -1.30
H 1.41 1.02 1.65
H 0.94 -0.52 2.35
H -0.42 2.42 1.26
H -0.72 0.30 2.02

24
product, 23.4 kcal/mol relative to the reactant
C -2.68 -0.35 -1.25
C -2.22 -1.20 -0.07
S -0.59 -1.95 -0.31
C 0.49 -0.52 0.01
C 1.84 -0.81 -0.64
C 2.82 0.36 -0.54
C 0.61 -0.24 1.50
P -0.74 2.81 1.43
O -1.94 2.12 0.92
H -2.00 0.48 -1.42
H -2.73 -0.95 -2.15
H -3.66 0.07 -1.05
H -2.21 -0.61 0.85
H -2.89 -2.04 0.08
H 0.04 0.34 -0.50
H 2.27 -1.70 -0.17
H 1.67 -1.06 -1.69
H 3.09 0.58 0.49
H 2.39 1.26 -0.98
H 3.74 0.14 -1.08
H 1.17 0.68 1.69
H 1.14 -1.06 1.99
H 0.19 2.80 0.32
H -0.37 -0.15 1.97

Bond lengths, start to saddle to product (Å; atoms in order): C7–P8 1.85, 2.10, 3.34; O9–H24 0.97, 1.40, 2.95; C7–H24 2.74, 1.38, 1.09


CC(O)C(C)(C)C=S → CC(C)=CS.CC=O (loss of acetaldehyde)

20
reactant, positions in Å
C 1.77 -1.06 0.30
C 0.77 -0.38 -0.62
O 1.43 0.59 -1.42
C -0.48 0.20 0.09
C -1.33 0.95 -0.93
C -1.31 -0.95 0.68
C -0.02 1.10 1.21
S 0.48 2.63 1.08
H 2.57 -1.48 -0.29
H 2.20 -0.35 1.00
H 1.31 -1.87 0.87
H 0.39 -1.11 -1.34
H 1.60 1.36 -0.86
H -1.61 0.28 -1.75
H -0.79 1.80 -1.35
H -2.24 1.32 -0.46
H -1.57 -1.66 -0.10
H -0.77 -1.47 1.47
H -2.24 -0.56 1.11
H 0.01 0.63 2.19

20
transition state, 30.4 kcal/mol above the reactant
C 1.93 -1.03 0.26
C 1.07 -0.32 -0.74
O 1.49 0.75 -1.30
C -0.84 0.30 0.28
C -1.49 0.93 -0.91
C -1.46 -0.99 0.75
C 0.00 0.99 1.12
S 0.80 2.45 0.76
H 2.70 -1.57 -0.30
H 2.43 -0.31 0.90
H 1.37 -1.75 0.85
H 0.34 -0.91 -1.30
H 1.42 1.63 -0.52
H -1.54 0.24 -1.75
H -0.96 1.83 -1.22
H -2.51 1.20 -0.65
H -1.43 -1.75 -0.04
H -0.96 -1.39 1.63
H -2.51 -0.83 1.00
H 0.29 0.48 2.05

20
product, 8.0 kcal/mol relative to the reactant
C 2.55 -0.99 -0.07
C 1.49 -0.77 -1.10
O 1.42 0.19 -1.82
C -1.18 0.39 0.51
C -1.58 1.14 -0.72
C -1.97 -0.84 0.83
C -0.17 0.77 1.31
S 0.91 2.14 1.07
H 3.16 -1.85 -0.37
H 3.18 -0.11 0.03
H 2.09 -1.24 0.88
H 0.74 -1.58 -1.19
H 1.06 2.02 -0.25
H -1.12 0.70 -1.61
H -1.27 2.18 -0.67
H -2.66 1.10 -0.85
H -1.88 -1.57 0.02
H -1.63 -1.31 1.75
H -3.03 -0.61 0.93
H 0.05 0.20 2.21

Changing bonds at start, saddle and product (Å; atoms numbered as listed): C2–C4 1.56, 2.25, 3.33; O3–H13 0.96, 1.18, 2.44; S8–H13 2.58, 1.65, 1.34